Computed activation energies (electronic energies, gas phase; relative to separate molecules; ±1.5 kJ/mol)

reactant: C=C=CC(=O)OC.O
product: C=C=CC(O)(O)OC
barrier: 190 kJ/mol

reactant: C=C=CC(=O)OC.O
product: C=C(O)CC(=O)OC
barrier: 199 kJ/mol

reactant: C=C=CC(=O)OC.O
product: C=C=CC(=O)O.CO
barrier: 208 kJ/mol


reactant: C=C=CN.O
product: C=CC(N)O
barrier: 167 kJ/mol

reactant: C=C=CN.O
product: N/C=C/CO
barrier: 230 kJ/mol

reactant: C=C=CN.O
product: C=[C-]C([NH3+])O
barrier: 241 kJ/mol


reactant: C=C=CCC(=O)O.O
product: C=C=CCC(O)(O)O
barrier: 175 kJ/mol

reactant: C=C=CCC(=O)O.O
product: C/C(O)=C\CC(=O)O
barrier: 222 kJ/mol

reactant: C=C=CCC(=O)O.O
product: C/C(O)=C/CC(=O)O
barrier: 223 kJ/mol


reactant: C=C=CS(C)(=O)=O.O
product: C=C(O)C=S(C)(=O)O
barrier: 95 kJ/mol

reactant: C=C=CS(C)(=O)=O.O
product: C=C(O)CS(C)(=O)=O
barrier: 141 kJ/mol

reactant: C=C=CS(C)(=O)=O.O
product: C=C=CS(C)(=O)(O)O
barrier: 189 kJ/mol

reactant: C=C=CS(C)(=O)=O.O
product: CS(=O)(=O)/C=C/CO
barrier: 227 kJ/mol